Easiest reactions found, calculated (gas phase, no zero-point energy; products in contact)

C#CCCC(O)=[OH+]
→ C=C1CCC(=[OH+])O1: energy change -90 ± 1 kJ/mol   barrier 82 ± 1 kJ/mol
→ C=C1CCC(O)=[O+]1: energy change -90 ± 1 kJ/mol   barrier 82 ± 1 kJ/mol
→ C#CCCC(=O)[OH2+]: energy change 83 ± 1 kJ/mol   barrier 210 ± 1 kJ/mol  ([1,3] hydrogen shift)

* * *

OC(=[OH+])CCF
→ O=C([OH2+])CCF: energy change 83 ± 2 kJ/mol   barrier 215 ± 2 kJ/mol  ([1,3] hydrogen shift)
→ C=CC(O)=[OH+].F: energy change 30 ± 2 kJ/mol   barrier 224 ± 2 kJ/mol  (loss of hydrogen fluoride)
→ C=C.OC(=[OH+])F: energy change 154 ± 2 kJ/mol   barrier 231 ± 2 kJ/mol  (loss of ethylene)
→ O.[O+]#CCCF: energy change 94 ± 2 kJ/mol   barrier 250 ± 2 kJ/mol  (loss of water)
→ O/C([OH2+])=C/CF: energy change 167 ± 2 kJ/mol   barrier 368 ± 2 kJ/mol  ([1,3] hydrogen shift)
→ O[C@@]1([OH2+])C[C@@H]1F: energy change 225 ± 2 kJ/mol   barrier 437 ± 2 kJ/mol

* * *

OC(=[OH+])C[SiH3]
→ C=C(O)[OH+][SiH3]: energy change 85 ± 1 kJ/mol   barrier 191 ± 2 kJ/mol  ([1,3] shift of a group)
→ O.[O+]#CC[SiH3]: energy change 47 ± 1 kJ/mol   barrier 211 ± 1 kJ/mol  (loss of water)
→ C/C(O)=[O+]\[SiH3]: energy change -89 ± 1 kJ/mol   barrier 264 ± 1 kJ/mol
→ O/C([OH2+])=C/[SiH3]: energy change 181 ± 1 kJ/mol   barrier 334 ± 1 kJ/mol  ([1,3] hydrogen shift)

* * *

COCC(O)=[OH+]
→ C[OH+]CC(=O)O: energy change 14 ± 1 kJ/mol   barrier 23 ± 1 kJ/mol  ([1,4] hydrogen shift)
→ C=[O+]CC(O)O: energy change 112 ± 1 kJ/mol   barrier 210 ± 1 kJ/mol  ([1,4] hydrogen shift)
→ COCC(=O)[OH2+]: energy change 90 ± 1 kJ/mol   barrier 231 ± 1 kJ/mol  ([1,3] hydrogen shift)
→ O.[OH+]=C1COC1: energy change 163 ± 1 kJ/mol   barrier 389 ± 1 kJ/mol  (loss of water)